Isomers, calculated energies in kcal/mol (gas phase, electronic energies; best shapes found; ±0.6 kcal/mol)

isomer,energy
C/C(=C/N)[C@H](C)[C@H](C)S,0.0
C/C(CN)=C(\C)C(C)S,5.7
C/C=C(/C)C(C)(S)CN,8.1
C[C@H](S)[C@@H](C)[C@@]1(C)CN1,15.7

isomer,energy
CCC(F)CC(C)=O,0.0
C=C(O)CC(F)CC,11.2
C[C@H]1[C@H](F)C[C@]1(C)O,15.3

isomer,energy
C/C(N)=C(CF)\N=N\S,0.0
C=C(N)/C(CF)=N\NS,10.2
C=C(N)/C(CF)=[NH+]\N[S-],30.1

isomer,energy
CC(C)(CCl)C1(S)COPC1,0.0
CC(C)(CCl)C(S)(C=O)CP,18.7
CC(C)(CCl)[C@]1(CP)S[C@@H]1O,22.4